Computed reactions, easiest found (gas phase, electronic energies; products apart)

C=C(CC)SCO
- C=O.CCC(C)=S: Ea = 33.5 ± 0.5 kcal/mol, ΔE = +13.3 ± 0.5 kcal/mol  (loss of formaldehyde)
- C=C(S)CC.C=O: Ea = 52.4 ± 0.5 kcal/mol, ΔE = +18.2 ± 0.5 kcal/mol  (loss of formaldehyde)
- CCC1COCS1: Ea = 69.2 ± 0.5 kcal/mol, ΔE = -9.2 ± 0.5 kcal/mol
- C=C(O)CC.C=S: Ea = 70.0 ± 0.5 kcal/mol, ΔE = +20.8 ± 0.5 kcal/mol

C=CC(=C)CC(C)OC=N
- CC(CC1=CCC1)OC=N: Ea = 46.4 ± 0.7 kcal/mol, ΔE = +9.2 ± 0.7 kcal/mol  (ring closure (ring of 4))
- C[C@H]1CC2=CC[C@@H](NC2)O1: Ea = 51.3 ± 0.7 kcal/mol, ΔE = +21.4 ± 0.7 kcal/mol
- C=C[C@@]1(C)C[C@H](OC=N)C1: Ea = 61.4 ± 2.1 kcal/mol, ΔE = +6.4 ± 0.7 kcal/mol
- C=C[C@]1(C)C[C@]1(C)OC=N: Ea = 71.5 ± 2.1 kcal/mol, ΔE = +10.6 ± 0.7 kcal/mol
- C=CC(=C)CCC.N=C=O: Ea = 88.3 ± 0.8 kcal/mol, ΔE = -5.8 ± 0.7 kcal/mol  (loss of isocyanic acid)

C#CC(S)=C=C(C)O
- C#CC(=S)/C=C(\C)O: Ea = 36.5 ± 0.6 kcal/mol, ΔE = -21.1 ± 0.6 kcal/mol  ([1,3] hydrogen shift)
- C=C1C(S)=C1C(C)=O: Ea = 38.8 ± 0.6 kcal/mol, ΔE = -9.1 ± 0.6 kcal/mol
- C#CC#CC(C)=O.S: Ea = 40.2 ± 0.6 kcal/mol, ΔE = +8.1 ± 0.6 kcal/mol  (loss of hydrogen sulfide)
- C#C/C(S)=C\C(=C)O: Ea = 59.4 ± 0.6 kcal/mol, ΔE = -16.0 ± 0.6 kcal/mol  ([1,3] hydrogen shift)

C/N=C(\Cl)CCBr
- C/N=C(\Br)CCCl: Ea = 52.6 ± 0.5 kcal/mol, ΔE = +0.4 ± 0.5 kcal/mol
- Br.C=C/C(Cl)=N/C: Ea = 59.1 ± 0.5 kcal/mol, ΔE = +19.2 ± 0.5 kcal/mol  (loss of hydrogen bromide)
- CN/C(Cl)=C/CBr: Ea = 65.8 ± 0.5 kcal/mol, ΔE = +7.4 ± 0.5 kcal/mol  ([1,3] hydrogen shift)
- C/N=C(\Cl)C(C)Br: Ea = 74.0 ± 0.5 kcal/mol, ΔE = +0.1 ± 0.5 kcal/mol